Computed reactions, easiest found (electronic energies, gas phase; products apart; machine-learned potential)

{
 "reactant": "C/C(=N\\SS)OCN",
 "reactions_kj_mol": [
  {
   "product": "C/C(=[NH+]\\S[S-])OCN",
   "reaction_energy": 76,
   "barrier": 129,
   "error": 2,
   "type": "[1,3] hydrogen shift"
  },
  {
   "product": "C=C(N=S)OCN.S",
   "reaction_energy": 219,
   "barrier": 245,
   "error": 9,
   "type": "loss of hydrogen sulfide"
  },
  {
   "product": "CC1(NSS)NCO1",
   "reaction_energy": 62,
   "barrier": 261,
   "error": 2
  }
 ]
}

---

{
 "reactant": "CC#CSC(C)(C)SN",
 "reactions_kj_mol": [
  {
   "product": "C=C(C)SN.CC=C=S",
   "reaction_energy": 58,
   "barrier": 180,
   "error": 3
  },
  {
   "product": "CC#CSSC(C)(C)N",
   "reaction_energy": -47,
   "barrier": 243,
   "error": 3
  }
 ]
}

---

{
 "reactant": "C#CCC1C=C(C(C)C)C1",
 "reactions_kj_mol": [
  {
   "product": "C#CC/C=C/C(=C)C(C)C",
   "reaction_energy": -32,
   "barrier": 155,
   "error": 2,
   "type": "ring opening"
  },
  {
   "product": "C#CC/C=C\\C(=C)C(C)C",
   "reaction_energy": -17,
   "barrier": 176,
   "error": 2,
   "type": "ring opening"
  },
  {
   "product": "CC(C)[C@@H]1C[C@H]2C=C=C[C@H]21",
   "reaction_energy": 120,
   "barrier": 303,
   "error": 9
  },
  {
   "product": "C=C=C.CC(C)C1=CC=C1",
   "reaction_energy": 251,
   "barrier": 324,
   "error": 2
  },
  {
   "product": "CC(C)C1=C[C@@H]2CC=C[C@H]12",
   "reaction_energy": -126,
   "barrier": 374,
   "error": 9
  }
 ]
}

---

{
 "reactant": "CC(=O)OC1=CC(C2CCC2)C1",
 "reactions_kj_mol": [
  {
   "product": "C=C(/C=C/C1CCC1)OC(C)=O",
   "reaction_energy": -34,
   "barrier": 154,
   "error": 2,
   "type": "ring opening"
  },
  {
   "product": "C=C(/C=C\\C1CCC1)OC(C)=O",
   "reaction_energy": -21,
   "barrier": 167,
   "error": 2,
   "type": "ring opening"
  },
  {
   "product": "C=C=O.O=C1CC(C2CCC2)C1",
   "reaction_energy": 89,
   "barrier": 260,
   "error": 2,
   "type": "loss of ketene"
  },
  {
   "product": "CC(=O)O[C@H]1[C@@H]2[C@H](C3CCC3)[C@H]12",
   "reaction_energy": 88,
   "barrier": 338,
   "error": 2
  }
 ]
}

---

{
 "reactant": "NC[C@@H]1[C@H]2C[C@@]12OCCO",
 "reactions_kj_mol": [
  {
   "product": "C=C(/C=C\\CN)OCCO",
   "reaction_energy": -118,
   "barrier": 188,
   "error": 3
  },
  {
   "product": "C=CO[C@@]12C[C@@H]1[C@H]2CN.O",
   "reaction_energy": 62,
   "barrier": 336,
   "error": 3,
   "type": "loss of water"
  },
  {
   "product": "C=N.OCCO[C@]12C[C@H]1C2",
   "reaction_energy": 112,
   "barrier": 462,
   "error": 3
  },
  {
   "product": "C=O.CO[C@@]12C[C@@H]1[C@H]2CN",
   "reaction_energy": 107,
   "barrier": 467,
   "error": 3,
   "type": "loss of formaldehyde"
  }
 ]
}

---

{
 "reactant": "FC(F)(F)OC1=CC(c2ccccc2)C1",
 "reactions_kj_mol": [
  {
   "product": "C=C(/C=C/c1ccccc1)OC(F)(F)F",
   "reaction_energy": -46,
   "barrier": 121,
   "error": 4,
   "type": "ring opening"
  }
 ]
}